Easiest computed reactions found for CCc1ccco1, by partner (gas phase, electronic energies; relative to separate molecules; from a machine-learned potential, ±3 kJ/mol)

- phosphaethene → CC[C@@]12C=C[C@@H](CP1)O2 (barrier 34 kJ/mol, reaction energy -85 kJ/mol)
- hydrogen bromide → CCC1(Br)C=CCO1 (barrier 70 kJ/mol, reaction energy -16 kJ/mol)
- nitrone → CC[C@@]12CN(C)O[C@@H]1C=CO2 (barrier 80 kJ/mol, reaction energy -74 kJ/mol)
- vinyl alcohol → CCC1(CC=O)CC=CO1 (barrier 142 kJ/mol, reaction energy -61 kJ/mol)
- silane → CC[C@@H]1C=C[C@@H]([SiH3])O1 (barrier 156 kJ/mol, reaction energy -20 kJ/mol)
- boron trifluoride → CCC1[O+]=CC=C1[B-](F)(F)F (barrier 163 kJ/mol, reaction energy 95 kJ/mol)